Partners for C#C/C=C\C: lowest calculated barriers found (gas phase, electronic energies; relative to separate molecules; ±2 kJ/mol)

| partner | products | barrier (kJ/mol) | reaction energy (kJ/mol) |
|---|---|---|---|
| borane | BC(C)CC#C | -27 | -119 |
| hydroxyborane | C=C(BO)/C=C\C | 83 | -194 |
| isoprene | C#C[C@H]1CC=C(C)C[C@H]1C | 102 | -172 |
| boron trifluoride | C#C[C@H](B(F)F)[C@@H](C)F | 151 | 89 |
| pyrrole | C[C@H]1C=C=C[C@@H]2NC=C[C@H]12 | 162 | 33 |